Loss of acetic acid, calculated (electronic energies, gas phase; products apart; closed-shell steps only; from a machine-learned potential, ±2 kJ/mol)

(barrier, reaction energy; kJ/mol)
C=C(O)OC(C)(S)S | C=C(S)S.CC(=O)O | 144 | -61
C=C(O)OC(C)(S)S | CC(=O)O.CC(=S)S | 74 | -103
C=C(C)NCC(C)(O)O | C=C(C)[NH2+][CH2-].CC(=O)O | 256 | 299
C=C(C)NCC(C)(O)O | C=C(C)NC.CC(=O)O | 354 | 11
CNP(N)OC(C)=O | CC(=O)O.CNP=N | 174 | 131